Calculated relative energies of isomers, eV (gas phase, no zero-point energy; best shapes found; machine-learned potential)

| isomer | energy |
|---|---|
| C#CCc1cccc(/C=C/[SiH3])c1 | 0.00 |
| C#CCc1cccc(C2C[SiH2]2)c1 | 0.49 ± 0.04 |
| [SiH3]/C=C/[C@@]12C=C[C@@H]3[C@]45C[C@]34[C@@H]1[C@@H]25 | 2.82 ± 0.04 |

| isomer | energy |
|---|---|
| O=CNCCC(=O)S | 0.00 |
| O=CNCCC(O)=S | 0.20 ± 0.02 |
| O=C1CCNC(O)S1 | 0.50 ± 0.02 |
| O/C=N/CCC(O)=S | 0.64 ± 0.02 |
| C=NC(O)SC(=C)O | 1.82 ± 0.02 |

| isomer | energy |
|---|---|
| C=C1[C@@H](C)O[C@@H](C)N1N | 0.00 |
| C=C1CCOC(C)N1N | 0.11 ± 0.03 |
| C=CC(=C)N(N)C(C)O | 0.59 ± 0.03 |
| C=C[C-](C)[N+](=N)C(C)O | 0.83 ± 0.03 |

| isomer | energy |
|---|---|
| O=C(F)N1CN=CO1 | 0.00 |
| O=NC1(F)CN=CO1 | 1.12 ± 0.02 |
| C=NC1ON=C(F)O1 | 1.14 ± 0.02 |
| FC1=NOCN=CO1 | 1.18 ± 0.02 |
| C=N[C@@H]1O[C@@]1(F)N=O | 2.68 ± 0.02 |

| isomer | energy |
|---|---|
| C=NN/C(C)=C/N | 0.00 |
| C/N=[NH+]\[C-](C)C=N | 0.49 ± 0.02 |
| C=C(C=[NH2+])N[N-]C | 1.86 ± 0.09 |

| isomer | energy |
|---|---|
| CC(=O)[C@@H](C)[C@@H](C)C(=O)Cl | 0.00 |
| C/C=C(\C)C(C)OC(=O)Cl | 0.45 ± 0.03 |
| C=C[C@@](C)(O)[C@@H](C)C(=O)Cl | 0.69 ± 0.03 |
| C/C(C(=O)Cl)=C(/C)C(C)O | 0.71 ± 0.03 |
| C=C([C@@H](C)C(=O)Cl)[C@H](C)O | 0.71 ± 0.03 |
| C[C@@H]1O[C@@]1(C)[C@@H](C)C(=O)Cl | 0.98 ± 0.03 |
| C/C(=C(/O)Cl)[C@]1(C)O[C@H]1C | 1.58 ± 0.03 |